Calculated reactions, lowest barriers found (gas phase, electronic energies; reactants and products apart; closed-shell steps only; machine-learned potential)

reactant: CN[C@H](S)C[C@H](F)C=S
product: C[NH2+][C@H]([S-])C[C@H](F)C=S
barrier: 32.6 ± 0.6 kcal/mol
reaction energy: 15.5 ± 0.6 kcal/mol

reactant: CN[C@H](S)C[C@H](F)C=S
product: C/N=C/CC(F)C=S.S
barrier: 40.1 ± 0.6 kcal/mol
reaction energy: 15.8 ± 0.6 kcal/mol

reactant: CN[C@H](S)C[C@H](F)C=S
product: CNC(S)CC=C=S.F
barrier: 69.8 ± 0.6 kcal/mol
reaction energy: 13.5 ± 0.6 kcal/mol

reactant: CN[C@H](S)C[C@H](F)C=S
product: CC(F)C=S.CNC=S
barrier: 76.2 ± 0.6 kcal/mol
reaction energy: 4.3 ± 0.6 kcal/mol

reactant: CC(O)([SiH3])CBr
product: C=C(C)O.[SiH3]Br
barrier: 43.5 ± 0.4 kcal/mol
reaction energy: -11.3 ± 0.4 kcal/mol

reactant: CC(O)([SiH3])CBr
product: CC([SiH3])(Br)CO
barrier: 51.7 ± 0.5 kcal/mol
reaction energy: -2.7 ± 0.4 kcal/mol

reactant: CC(O)([SiH3])CBr
product: CCC(O)([SiH3])Br
barrier: 61.6 ± 0.5 kcal/mol
reaction energy: -2.0 ± 0.4 kcal/mol

reactant: CC(O)([SiH3])CBr
product: C=C([SiH3])CBr.O
barrier: 66.6 ± 0.4 kcal/mol
reaction energy: 11.7 ± 0.4 kcal/mol

reactant: CC(O)([SiH3])CBr
product: C/C([SiH3])=C/Br.O
barrier: 68.1 ± 0.4 kcal/mol
reaction energy: 11.2 ± 0.4 kcal/mol

reactant: CC1=CC(O)S1.O=C=NC(=O)S
product: CC1=CC(OC(=O)/N=C(\O)S)S1
barrier: 10.1 ± 0.8 kcal/mol
reaction energy: -14.4 ± 0.8 kcal/mol

reactant: CC1=CC(O)S1.O=C=NC(=O)S
product: C[C@]12S[C@@H](O)[C@H]1OC(S)=NC2=O
barrier: 30.6 ± 0.8 kcal/mol
reaction energy: -13.5 ± 0.8 kcal/mol

reactant: CC(C)(C)OC(O)CS
product: CC(C)(C)O.O=CCS
barrier: 44.8 ± 0.6 kcal/mol
reaction energy: 14.5 ± 0.6 kcal/mol

reactant: CC(C)(C)OC(O)CS
product: C=C(C)C.OC(O)CS
barrier: 65.1 ± 0.6 kcal/mol
reaction energy: 16.2 ± 0.6 kcal/mol

reactant: CC(C)(C)OC(O)CS
product: CC(C)(C)O/C=C/S.O
barrier: 67.9 ± 0.6 kcal/mol
reaction energy: 22.2 ± 0.6 kcal/mol

reactant: CC(C)(C)OC(O)CS
product: CC(C)(C)O.O/C=C/S
barrier: 69.7 ± 0.6 kcal/mol
reaction energy: 22.1 ± 0.6 kcal/mol

reactant: CC(C)(C)OC(O)CS
product: CC(C)(C)O.O/C=C\S
barrier: 72.2 ± 0.6 kcal/mol
reaction energy: 18.3 ± 0.6 kcal/mol

reactant: CC(C)(C)OC(O)CS
product: CC(C)(C)OC(=O)CS.[H][H]
barrier: 85.6 ± 0.7 kcal/mol
reaction energy: 11.7 ± 0.6 kcal/mol

reactant: CC(C)(C)OC(O)CS
product: CC(C)(C)OC=O.CS
barrier: 94.1 ± 0.6 kcal/mol
reaction energy: 3.1 ± 0.6 kcal/mol

reactant: C[C@H]([C@@H](C)O)[C@H](S)C#N
product: C[C@@H]1[C@@H](C)OC(=N)[C@H]1S
barrier: 61.3 ± 0.6 kcal/mol
reaction energy: -8.6 ± 0.6 kcal/mol

reactant: C[C@H]([C@@H](C)O)[C@H](S)C#N
product: C[C@@H]1[C@@H](C)[OH+]C(=N)[C@H]1[S-]
barrier: 62.3 ± 0.7 kcal/mol
reaction energy: 53.7 ± 0.6 kcal/mol

reactant: C[C@H]([C@@H](C)O)[C@H](S)C#N
product: C[C@H]([C@@H](C)O)[C@@H]1SC1=N
barrier: 66.3 ± 0.6 kcal/mol
reaction energy: 15.9 ± 0.6 kcal/mol

reactant: C[C@H]([C@@H](C)O)[C@H](S)C#N
product: C/C(=C/C#N)C(C)O.S
barrier: 68.7 ± 2.1 kcal/mol
reaction energy: 14.5 ± 0.6 kcal/mol

reactant: C[C@H]([C@@H](C)O)[C@H](S)C#N
product: C=CC(C)O.N=C=CS
barrier: 70.7 ± 0.7 kcal/mol
reaction energy: 50.9 ± 0.6 kcal/mol

reactant: C[C@H]([C@@H](C)O)[C@H](S)C#N
product: C=C[C@@H](C)[C@H](S)C#N.O
barrier: 71.9 ± 0.6 kcal/mol
reaction energy: 16.3 ± 0.6 kcal/mol

reactant: C[C@H]([C@@H](C)O)[C@H](S)C#N
product: C[C@@H](O)[C@@H](C)C=S.[C-]#[NH+]
barrier: 75.2 ± 0.6 kcal/mol
reaction energy: 41.6 ± 0.6 kcal/mol

reactant: C[C@H]([C@@H](C)O)[C@H](S)C#N
product: CCC(C)O.N#CC=S
barrier: 87.4 ± 0.6 kcal/mol
reaction energy: 28.1 ± 0.6 kcal/mol

reactant: C[C@H]([C@@H](C)O)[C@H](S)C#N
product: CC=O.CCC(S)C#N
barrier: 94.9 ± 0.6 kcal/mol
reaction energy: 14.6 ± 0.6 kcal/mol

reactant: C1N=NP2OC2S1
product: O=CSCN=[N+]=[P-]
barrier: 12.0 ± 0.5 kcal/mol
reaction energy: -3.0 ± 0.5 kcal/mol

reactant: C1N=NP2OC2S1
product: C=N/N=P/OC=S
barrier: 44.9 ± 0.6 kcal/mol
reaction energy: -4.8 ± 0.5 kcal/mol

reactant: C=C(N)C(N)=O.S=CCC1CO1
product: N=C(CSCCC1CO1)C(N)=O
barrier: 26.9 ± 0.8 kcal/mol
reaction energy: -23.9 ± 0.9 kcal/mol

reactant: C=C(N)C(N)=O.S=CCC1CO1
product: NC(=O)[C@H](N)CS/C=C\[C@H]1CO1
barrier: 27.1 ± 0.8 kcal/mol
reaction energy: -17.9 ± 0.8 kcal/mol

reactant: C=C(N)C(N)=O.S=CCC1CO1
product: C=C(N)C(=N)O[C@H](S)C[C@@H]1CO1
barrier: 33.2 ± 0.8 kcal/mol
reaction energy: -0.3 ± 0.8 kcal/mol

reactant: C=C(N)C(N)=O.S=CCC1CO1
product: C=C(N)C(=N)OSCCC1CO1
barrier: 44.1 ± 0.8 kcal/mol
reaction energy: 8.4 ± 0.8 kcal/mol

reactant: C=C(N)C(N)=O.S=CCC1CO1
product: C=C(NSCCC1CO1)C(N)=O
barrier: 52.9 ± 0.8 kcal/mol
reaction energy: -14.4 ± 0.8 kcal/mol

reactant: CCP/C(CO)=C(/O)OC
product: CCPC(=C=O)CO.CO
barrier: 46.4 ± 0.7 kcal/mol
reaction energy: 16.4 ± 0.7 kcal/mol

reactant: CCP/C(CO)=C(/O)OC
product: C=O.CCP/C=C(/O)OC
barrier: 82.9 ± 0.7 kcal/mol
reaction energy: 24.1 ± 0.7 kcal/mol